Calculated reactions, lowest barriers found (gas phase, electronic energies; reactants and products apart; closed-shell steps only; machine-learned potential, ±0.5 kcal/mol)

{"reactant": "CSC(C)=C=N.ClC1C=CO1", "reactions_kcal_mol": [{"product": "CS[C@@](C)(C#N)[C@@H]1CO[C@@H]1Cl", "reaction_energy": -55, "barrier": 24, "type": "addition"}, {"product": "CSC(C)C#N.ClC1C=CO1", "reaction_energy": -24, "barrier": 47, "type": "hydrogen shift, carried by another molecule"}]}

---

{"reactant": "C/C=C(/CCC)[Si](C)(C)C", "reactions_kcal_mol": [{"product": "C=C.C=C(CC)[Si](C)(C)C", "reaction_energy": 26, "barrier": 58, "type": "loss of ethylene"}]}

---

{"reactant": "C=C(CCCC)C(C)(O)O", "reactions_kcal_mol": [{"product": "C=C(CCCC)C(C)=O.O", "reaction_energy": 5, "barrier": 45, "type": "loss of water"}, {"product": "CCCC[C@@]1(C)O[C@]1(C)O", "reaction_energy": 8, "barrier": 64}, {"product": "CCCCC(C)(C)C(=O)O", "reaction_energy": -25, "barrier": 66}, {"product": "C=C(O)C(=C)CCCC.O", "reaction_energy": 16, "barrier": 66, "type": "loss of water"}, {"product": "C=CCCCC.CC(=O)O", "reaction_energy": -1, "barrier": 77, "type": "loss of acetic acid"}, {"product": "C.C=C(CCCC)C(=O)O", "reaction_energy": -6, "barrier": 83, "type": "loss of methane"}]}